Calculated reactions (electronic energies, gas phase; relative to separate molecules; closed-shell steps only)

{
 "reactant": "CC1(C=O)CCN1N",
 "reactions_kcal_mol": [
  {
   "product": "C/C(=C/O)C/C=N/N",
   "barrier": 40.3,
   "error": 0.6
  },
  {
   "product": "C=CN(N)/C(C)=C\\O",
   "barrier": 65.4,
   "error": 2.1
  }
 ]
}

* * *

{
 "reactant": "COC1(C)CNC1=S",
 "reactions_kcal_mol": [
  {
   "product": "COC1(C)CN=C1S",
   "barrier": 48.7,
   "error": 0.6,
   "type": "[1,3] hydrogen shift"
  },
  {
   "product": "C=C(C)OC.N=C=S",
   "barrier": 56.3,
   "error": 0.6,
   "type": "retro-[2+2] cycloaddition"
  },
  {
   "product": "C=O.CC1=C(S)NC1",
   "barrier": 61.5,
   "error": 0.6,
   "type": "loss of formaldehyde"
  },
  {
   "product": "C=C1CNC1=S.CO",
   "barrier": 73.0,
   "error": 0.6,
   "type": "loss of methanol"
  }
 ]
}

* * *

{
 "reactant": "COC(O)=C=CCl",
 "reactions_kcal_mol": [
  {
   "product": "C#CC(=O)OC.Cl",
   "barrier": 17.2,
   "error": 0.5,
   "type": "loss of hydrogen chloride"
  },
  {
   "product": "COC(=O)/C=C\\Cl",
   "barrier": 31.6,
   "error": 0.5,
   "type": "[1,3] hydrogen shift"
  },
  {
   "product": "C#CC(=O)O.CCl",
   "barrier": 44.2,
   "error": 0.5,
   "type": "loss of chloromethane"
  },
  {
   "product": "CO.O=C=C=CCl",
   "barrier": 46.2,
   "error": 0.5,
   "type": "loss of methanol"
  },
  {
   "product": "C/C(=C/Cl)C(=O)O",
   "barrier": 55.1,
   "error": 0.5,
   "type": "[1,3] shift of a group"
  },
  {
   "product": "C=O.OC#CCCl",
   "barrier": 59.5,
   "error": 0.5,
   "type": "loss of formaldehyde"
  }
 ]
}

* * *

{
 "reactant": "CSC1[C@H](C)[C@H]1C",
 "reactions_kcal_mol": [
  {
   "product": "C/C=C(\\C)CSC",
   "barrier": 68.8,
   "error": 2.1
  },
  {
   "product": "CC1=CC1C.CS",
   "barrier": 89.9,
   "error": 0.5,
   "type": "loss of methanethiol"
  }
 ]
}

* * *

{
 "reactant": "CN(S)C(=C=S)/N=C/O",
 "reactions_kcal_mol": [
  {
   "product": "C/[N+]([S-])=C(C=S)\\N=C\\O",
   "barrier": 16.5,
   "error": 0.6,
   "type": "[1,4] hydrogen shift"
  },
  {
   "product": "CN(S)C1=NC(O)C1=S",
   "barrier": 22.5,
   "error": 0.7,
   "type": "ring closure (ring of 4)"
  },
  {
   "product": "CN(S)C(=C=S)NC=O",
   "barrier": 37.0,
   "error": 0.7,
   "type": "[1,3] hydrogen shift"
  }
 ]
}

* * *

{
 "reactant": "BrC1N=NS1.CC1=NNCC1",
 "reactions_kcal_mol": [
  {
   "product": "CC1CCNN1/N=N/C(=S)Br",
   "barrier": 35.6,
   "error": 0.8
  }
 ]
}

* * *

{
 "reactant": "C=C(C)OC(=N)C(=C)O",
 "reactions_kcal_mol": [
  {
   "product": "C=C(O)C#N.CC(C)=O",
   "barrier": 35.5,
   "error": 0.6,
   "type": "loss of acetone"
  },
  {
   "product": "C=C1OC(C)(C)OC1=N",
   "barrier": 49.5,
   "error": 0.6
  },
  {
   "product": "CC1(C)CC(=O)C(=N)O1",
   "barrier": 52.0,
   "error": 0.6
  },
  {
   "product": "C[C@@]12C[C@@](O)(C1)C(=N)O2",
   "barrier": 57.2,
   "error": 2.1
  },
  {
   "product": "C=C(O)C(N)=O.C=C=C",
   "barrier": 71.7,
   "error": 0.6
  },
  {
   "product": "C=C1OCC(C)OC1=N",
   "barrier": 78.5,
   "error": 0.6
  }
 ]
}

* * *

{
 "reactant": "C/C(O)=C/C(N=C=O)=N/S",
 "reactions_kcal_mol": [
  {
   "product": "CC(=O)C=C=NS.N=C=O",
   "barrier": 39.2,
   "error": 0.7,
   "type": "loss of isocyanic acid"
  },
  {
   "product": "CC(O)(C=C=NS)OC#N",
   "barrier": 54.3,
   "error": 0.7,
   "type": "[3,3] sigmatropic shift"
  },
  {
   "product": "CC(=O)C1C(=O)N/C1=N\\S",
   "barrier": 54.4,
   "error": 0.7
  },
  {
   "product": "CC(=O)C/C(N=C=O)=N/S",
   "barrier": 68.5,
   "error": 0.7,
   "type": "[1,3] hydrogen shift"
  }
 ]
}